Calculated reactions (electronic energies, gas phase; closed-shell steps only; machine-learned potential)

Reactions of C[C@]1(N)CCO[C@@H]1O

| product | barrier (kcal/mol) |
|---|---|
| CC(N)(C=O)CCO | 43.1 ± 0.6 |
| CC(=N)CCOCO | 100.6 ± 0.6 |

Reactions of CC1(C(=O)Cl)N=CN1[SiH3]

| product | barrier (kcal/mol) |
|---|---|
| C/C(=N/C=N/[SiH3])C(=O)Cl | 25.5 ± 0.6 |
| CC1(C=O)N=CN1[SiH2]Cl | 45.9 ± 0.7 |
| C=C(C(=O)Cl)N([SiH3])C=N | 72.9 ± 0.6 |

Reactions of CC(=S)CC#N

| product | barrier (kcal/mol) |
|---|---|
| C/C(S)=C/C#N | 56.4 ± 0.4 |
| C=C(S)CC#N | 58.6 ± 0.4 |
| CC(=S)C1C=N1 | 73.5 ± 2.0 |
| C=C=NC(C)=S | 75.8 ± 0.5 |
| Cc1ccns1 | 78.0 ± 0.4 |
| C=C=N.C=C=S | 78.4 ± 0.4 |

Reactions of C[C@H]1ON(CCl)[C@@]1(F)N=C=S

| product | barrier (kcal/mol) |
|---|---|
| CC(O/N=C\Cl)/C(F)=N\C=S | 47.3 ± 0.8 |
| C=CON(CCl)/C(F)=N\C=S | 63.5 ± 0.8 |
| C=CC(F)(N=C=S)N(O)CCl | 63.8 ± 0.8 |